Calculated reaction energies (gas phase, no zero-point energy; products apart; machine-learned potential, ±0.02 eV)

C/C(O)=C/C(=O)Cl
- CC(=O)/C=C(\O)Cl: ΔE = 0.34 eV
- CC(=O)C=C=O.Cl: ΔE = 1.05 eV
- CC(O)=C=C=O.Cl: ΔE = 1.83 eV
- CC(O)=C=C(O)Cl: ΔE = 2.01 eV